Loss of hydrogen, calculated reaction energy and barrier (gas phase, no zero-point energy; products apart; closed-shell steps only; ±0.5 kcal/mol)

(reaction energy, barrier; kcal/mol)
- CC(C)NC=O → CC(C)N=C=O.[H][H]: 25.4, 84.8
- [BH3-][NH+]1CC1N(C)C → BN1CC1N(C)C.[H][H]: 11.6, 47.0
- C/C(Cl)=C(/N)Br → C=C(Cl)C(=N)Br.[H][H]: 33.9, 89.4
- CC(CN)[SiH2]F → C[C@H]1CN[Si@H]1F.[H][H]: 9.8, 59.1
- CCC(C)(N)C[SiH3] → CC1(N)CC[SiH2]C1.[H][H]: 13.2, 81.3
- O=C=C([SiH3])C(O)(Br)CO → O=C=C1[SiH2]OCC1(O)Br.[H][H]: -4.8, 45.5